[R]CC(N)O (loss of ammonia): calculated barriers for 8 substituents R (gas phase, electronic energies; closed-shell steps only; lowest routes found)

R = isopropyl: CC(C)CC(N)O → CC(C)/C=C/O.N

barrier, kcal/mol
NC(O)Cc1ccncc1 → N.O/C=C/c1ccncc1: 64.3 ± 0.7
C[Si](C)(C)CC(N)O → C[Si](C)(C)/C=C/O.N: 65.0 ± 0.6
CP(C)CC(N)O → CP(C)/C=C/O.N: 70.5 ± 0.5
Cc1ccc(CC(N)O)cc1 → Cc1ccc(/C=C/O)cc1.N: 71.5 ± 0.8
C=CCCC(N)O → C=CC/C=C/O.N: 73.0 ± 0.5
CCC(N)O → C/C=C/O.N: 73.8 ± 0.3
CC(C)CC(N)O → CC(C)/C=C/O.N: 75.7 ± 0.5
CC(C)(C)CC(N)O → CC(C)(C)/C=C/O.N: 78.0 ± 0.6